Calculated reactions and barriers (gas phase, no zero-point energy; products apart; from a machine-learned potential)

reactant: CO[CH:4]=C=[C:3](CO)[N:2]=[CH2:1]
product: CO[CH2:4]C#[C:3]CO.[CH:1]#[N:2]
bonds: broken C1-H5, N2-C3; formed C4-H5
reaction energy: 8.9 ± 0.6 kcal/mol
barrier: 46.2 ± 0.6 kcal/mol

reactant: C=N[C:1](=C=[CH:2]OC)[CH2:3][OH:4]
product: C=N[C:1]#C[CH2:2]OC.[CH2:3]=[O:4]
bonds: broken C1-C3, O4-H5; formed C2-H5
reaction energy: 27.4 ± 0.6 kcal/mol
barrier: 53.8 ± 0.6 kcal/mol

reactant: C=N[C:1](=C=[CH:2][O:3][CH3:4])CO
product: C=N[CH:1](C#[CH:2])CO.[O:3]=[CH2:4]
bonds: broken C2-O3, C4-H5; formed C1-H5
reaction energy: 15.2 ± 0.6 kcal/mol
barrier: 55.4 ± 0.7 kcal/mol

reactant: COC=C=[C:2](N=[CH2:1])[CH2:3][OH:4]
product: COC=C=[C:2]=N[CH3:1].[CH2:3]=[O:4]
bonds: broken C2-C3, O4-H5; formed C1-H5
reaction energy: 20.2 ± 0.6 kcal/mol
barrier: 59.8 ± 0.7 kcal/mol

reactant: C=NC(CO)=[C:1]=C[O:2][CH3:3]
product: C=N/C(CO)=[C:1](/C=[O:2])[CH3:3]
bonds: broken O2-C3; formed C1-C3
reaction energy: -36.0 ± 0.6 kcal/mol
barrier: 65.1 ± 0.6 kcal/mol

reactant: OC1=C(Cl)N[NH:1][S:2]1
product: O/C(=C(\Cl)[NH+]=[NH:1])[S-:2]
bonds: broken N1-S2
reaction energy: -11.3 ± 0.5 kcal/mol
barrier: 14.9 ± 0.5 kcal/mol

reactant: OC1=C(Cl)[NH:1][NH:2]S1
product: O[C-]([S+]=[NH:2])C(Cl)=[NH:1]
bonds: broken N1-N2
reaction energy: -12.3 ± 0.5 kcal/mol
barrier: 46.5 ± 2.1 kcal/mol

reactant: N1[C:2]([Cl:3])=C([OH:1])S[NH:4]1
product: [ClH:3].[nH+]1[cH:2]c([O-:1])s[n:4]1
bonds: broken O1-H5, C2-Cl3, N4-H6; formed C2-H6, Cl3-H5
reaction energy: -17.9 ± 0.6 kcal/mol
barrier: 56.0 ± 0.5 kcal/mol

reactant: ClC1=[C:2]([OH:1])[S:3]NN1
product: ClC(NN[SH:3])=[C:2]=[O:1]
bonds: broken O1-H4, C2-S3; formed S3-H4
reaction energy: 16.1 ± 0.5 kcal/mol
barrier: 65.0 ± 0.5 kcal/mol

reactant: OC1=[C:1]([Cl:2])[NH:3]NS1
product: OC1=[C:1]=[N:3]NS1.[ClH:2]
bonds: broken C1-Cl2, N3-H4; formed Cl2-H4
reaction energy: 28.7 ± 0.5 kcal/mol
barrier: 70.8 ± 2.1 kcal/mol